Calculated reactions, lowest barriers found (electronic energies, gas phase; reactants and products apart; from a machine-learned potential, ±3 kJ/mol)

From BO.S=C=NCC1CCC1

| product | barrier (kJ/mol) | reaction energy (kJ/mol) |
|---|---|---|
| OBN(C=S)CC1CCC1 | 60 | -190 |
| OBS/C=N/CC1CCC1 | 92 | -108 |
| BOC(=S)NCC1CCC1 | 181 | -37 |
| BO/C(S)=N\CC1CCC1 | 191 | 26 |
| BOCCCCCN=C=S | 331 | -70 |

From C=C(C)CN=C=S.C=CO

| product | barrier (kJ/mol) | reaction energy (kJ/mol) |
|---|---|---|
| C=C(C)C/N=C(/S)CC=O | 100 | -36 |
| CC(C)(CC=O)CN=C=S | 119 | -136 |
| C/C(=C/N=C=S)CC(C)O | 149 | -116 |
| C=C(C)/C=N/C(=S)CCO | 167 | -50 |

From C=CC=C.S=C=NCc1cccs1

| product | barrier (kJ/mol) | reaction energy (kJ/mol) |
|---|---|---|
| C=C[C@@H]1C[C@@]2(CN=C=S)C=C[C@@H]1S2 | 127 | -37 |
| C=CCCC1C=CS/C1=C\N=C=S | 171 | -31 |
| C=C=CCC1(CN=C=S)CC=CS1 | 216 | 30 |

From CC1=C=C(O)SOC1

| product | barrier (kJ/mol) | reaction energy (kJ/mol) |
|---|---|---|
| CC1=CC(=O)SOC1 | 91 | -200 |
| C=O.CC#CC(O)=S | 93 | -38 |
| CC(=C=C=O)COS | 196 | -11 |